Computed reactions and their energies (electronic energies, gas phase; reactants and products apart; closed-shell steps only; from a machine-learned potential)

reaction, reaction energy (kcal/mol)
C/C=C1\C(=O)OC1(C)C>>CC=C=C(C)C.O=C=O,3.2 ± 0.4
C/C=C1\C(=O)OC1(C)C>>CC(C)=O.CC=C=C=O,43.2 ± 0.4
CCC(C)(C)OC(C)(N)C=O>>CC(=N)C=O.CCC(C)(C)O,9.1 ± 0.8
CCC(C)(C)OC(C)(N)C=O>>CCC(C)(C)O.C[C]N.[C-]#[O+],46.9 ± 0.8
CCC(C)(C)OC(C)(N)C=O>>CCC(C)(C)OC(C)([NH3+])[C-]=O,65.7 ± 0.8
CCC(C)(C)OC(C)(N)C=O>>C[C@H](N)OC(C)(C)[C@H](C)C=O,-1.5 ± 0.8
O=CO[C@H]1C[C@@H](C(=O)CF)O1>>O=C(CF)C1C=CO1.O=CO,25.8 ± 0.8
O=CO[C@H]1C[C@@H](C(=O)CF)O1>>C=CC(=O)CF.O=COC=O,1.0 ± 0.8
O=CO[C@H]1C[C@@H](C(=O)CF)O1>>C=O.O=C1CC(C(=O)CF)O1,12.3 ± 0.8
O=CO[C@H]1C[C@@H](C(=O)CF)O1>>O=CO[C@H]1C[C@@H](/C(O)=C\F)O1,8.0 ± 0.8
O=CO[C@H]1C[C@@H](C(=O)CF)O1>>O=COC1C/C(=C(\O)CF)O1,8.3 ± 0.8
O=CO[C@H]1C[C@@H](C(=O)CF)O1>>O=CO/C=C\C(O)C(=O)CF,-5.1 ± 0.8
CC(OS(C)(=O)=O)N(C)C.[SiH4]>>CC(O[SH](C)(=O)O[SiH3])N(C)C,30.7 ± 0.9
O=C1CC(=C2CC2)O1>>C=C=C1CC1.O=C=O,-2.6 ± 0.4
O=C1CC(=C2CC2)O1>>C=C=O.O=C=C1CC1,27.4 ± 0.3
C=CO.CS(=O)(=O)OCCF>>C=COS(C)(=O)(O)OCCF,36.3 ± 0.8
C=CO.CS(=O)(=O)OCCF>>C=S(=O)(OCCF)OC(C)O,24.2 ± 0.8
CCC(C)=C=C(C)C(=N)N>>CC#CC(C)CC.N#CN,22.5 ± 0.7
CCC(C)=C=C(C)C(=N)N>>CCC(C)=C=C(C)C#N.N,11.0 ± 0.7
CCC(C)=C=C(C)C(=N)N>>CC=C=C(C)CC.N=C=N,26.4 ± 0.7
CCC(C)=C=C(C)C(=N)N>>CCC(C)C1=C(C)C(N)=N1,26.5 ± 0.8
C=C(C)N(N)C(C)O>>CC(C)=NN.CC=O,3.8 ± 0.6
C=C(C)N(N)C(C)O>>C=C(C)NN.CC=O,15.6 ± 0.6
C=C(C)N(N)C(C)O>>C.C=C(C)N(N)C=O,-1.6 ± 0.6
C=C(C)N(N)C(C)O>>C=C(C)/N=C(\C)O.N,-21.3 ± 0.6
O=CCC1(N2CS2)CO1>>O=CCC(C=O)N1CS1,-16.7 ± 0.6
O=CCC1(N2CS2)CO1>>O=C/C=C(/CO)N1CS1,-8.7 ± 0.6
O=CCC1(N2CS2)CO1>>C=[O+]/C(CC=O)=N\C[S-],29.7 ± 2.1
O=CCC1(N2CS2)CO1>>O/C=C/C1(N2CS2)CO1,7.8 ± 0.6
CC(C)C=C1C=CC(=[NH2+])C=C1>>C[C+](C)Cc1ccc(N)cc1,27.8 ± 0.8
CC(C)C=C1C=CC(=[NH2+])C=C1>>CC(C)CC1=C=CC(=[NH2+])C=C1,62.7 ± 2.1
C/C([O-])=C/C(=O)CB(O)O>>CC(=O)CC(=O)CB([O-])O,13.5 ± 0.7
C/C([O-])=C/C(=O)CB(O)O>>C/C(O)=C/C(=O)C=[B-](O)O,2.9 ± 0.7
C/C([O-])=C/C(=O)CB(O)O>>C=C([O-])C(B(O)O)C(C)=O,14.0 ± 0.7
C/C([O-])=C/C(=O)CB(O)O>>CC([O-])=C=C(O)CB(O)O,41.2 ± 0.7
C/C([O-])=C/C(=O)CB(O)O>>C=C([O-])CC(=O)CB(O)O,13.5 ± 0.7
O=CC1=CC(Br)O1>>O=CC(=O)/C=C/Br,-25.2 ± 0.5
O=CC1=CC(Br)O1>>C#CC=O.O=CBr,11.7 ± 0.5
O=CC1=CC(Br)O1>>O/C=C1/C=C(Br)O1,8.5 ± 0.5